[1,3] hydrogen shift, calculated (gas phase, electronic energies; closed-shell steps only; machine-learned potential, ±0.6 kcal/mol)

reaction energy in kcal/mol
- CNSC(=N)NC(=O)OC → CNS/C(N)=N\C(=O)OC: -0.6
- C[C@H]1NN(C)C(=S)[Si@H]1P → [CH2-]N1[NH2+][C@H](C)[Si@H](P)C1=S: 69.0
- CC(C=O)SC(C)(C)C → C/C(=C/O)SC(C)(C)C: 2.1
- CC(C(O)=S)C(=C=O)CO → CC(C(=O)S)C(=C=O)CO: -3.0
- NC(=O)C(O)Cl → N/C(O)=C(\O)Cl: 26.9
- CS(=O)(=O)C1C[O+]1[B-](F)(F)F → CS(=O)(O)=C1C[O+]1[B-](F)(F)F: 53.1
- CCC1(C(C)(C)C)CC(=O)S1 → CCC1(C(C)(C)C)C=C(O)S1: 23.2
- CC(=O)CC(C)C(=N)Cl → CC(=O)C/C(C)=C(/N)Cl: 8.2
- O=C1CC(=O)SCCO1 → O=C1C=C(O)SCCO1: 11.0
- CCC(C)=C=C(O)Br → CC/C(C)=C\C(=O)Br: -35.9
- CC(C)CC(=O)F → CC(C)/C=C(/O)F: 25.1
- O=C(/C=C(\[O-])CC(F)(F)F)CCl → O=C(C/C([O-])=C\Cl)CC(F)(F)F: 17.4
- C=NC(F)C(=O)CO → C=N/C(F)=C(\O)CO: 5.2
- CC1(S)NSNN/C1=C(\O)Br → CC1([S-])[NH2+]SNN/C1=C(\O)Br: 23.1
- C=CC(CC(=S)NC)OC → C=CC(C/C(S)=N\C)OC: 15.7